Addition, calculated barrier and reaction energy (gas phase, no zero-point energy; relative to separate molecules; closed-shell steps only; ±0.8 kcal/mol)

barrier, reaction energy in kcal/mol
C1=CCC=C1.C1CC1C1CS1>>C1=C[C@@H]([C@H]2S[C@H]2C2CC2)CC1  53  -21
C1=CCC=C1.CP(C)C1CS1>>CP(C)[C@@H]1S[C@@H]1[C@H]1C=CCC1  55  -22
B.Cc1ccc(C2CS2)cc1>>B[C@@H]1C=C([C@@H]2CS2)C=C[C@H]1C  11  +3
CNC(C)OF.O=C1[C@@]23C=C[C@@]12O3>>CC(OF)[NH+](C)C1([O-])C23C=CC21O3  2  -4
CC(=O)C1CS1.c1ccncc1>>CC(=O)[C@@H]1S[C@H]1[C@H]1C=CCC=N1  66  +6
C=CC(=C)C.CP(C)C1CS1>>CC(C)=CC[C@@H]1S[C@H]1P(C)C  55  -24